Calculated reactions, lowest barriers found (electronic energies, gas phase; reactants and products apart; ±0.02 eV)

**BC.Brc1ccco1**
→ CBC1CC=C(Br)O1: ΔE -0.74 eV, barrier 0.25 eV
→ CBC1C=C(Br)OC1: ΔE -0.76 eV, barrier 0.33 eV
→ C[BH-](Br)C1=[O+]C=CC1: ΔE -1.37 eV, barrier 0.36 eV
→ CBc1coc(Br)c1.[H][H]: ΔE -0.29 eV, barrier 0.79 eV
→ C[BH-](Br)C1=[O+]CC=C1: ΔE -1.61 eV, barrier 1.06 eV
→ CB[C@@H]1C=C[C@@H](Br)O1: ΔE -0.94 eV, barrier 1.09 eV
→ B[C@@H]1OC(Br)=C[C@@H]1C: ΔE -0.21 eV, barrier 1.28 eV